Lowest calculated barriers found (electronic energies, gas phase; reactants and products apart; closed-shell steps only)

CC/C(F)=N/OC

| product | barrier (eV) | reaction energy (eV) | kind |
|---|---|---|---|
| C/C=C(\F)NOC | 3.00 ± 0.02 | 0.63 ± 0.02 | [1,3] hydrogen shift |
| CC=C=NOC.F | 3.24 ± 0.02 | 1.37 ± 0.02 | loss of hydrogen fluoride |

BCONCBr

| product | barrier (eV) | reaction energy (eV) | kind |
|---|---|---|---|
| BCON=C.Br | 1.22 ± 0.02 | 0.46 ± 0.02 | loss of hydrogen bromide |
| C=[NH+]OC[BH2-]Br | 1.27 ± 0.02 | -0.41 ± 0.02 | [1,5] shift of a group |
| [BH2-]=CO[NH2+]CBr | 1.98 ± 0.02 | 1.60 ± 0.02 | [1,3] hydrogen shift |
| Br[NH+]1[BH2-]COC1 | 2.17 ± 0.03 | -1.39 ± 0.02 |  |
| BCO.N=CBr | 2.78 ± 0.02 | -0.85 ± 0.02 |  |

O=C1[SiH2]C2=CSC1C2

| product | barrier (eV) | reaction energy (eV) | kind |
|---|---|---|---|
| O=C1[SiH2][C@@]2(C=S)C[C@@H]12 | 1.71 ± 0.09 | 0.08 ± 0.02 | [1,3] shift of a group |
| O=C1[C@@H]2C[C@H]3[C@@H](S2)[Si@@H]13 | 1.77 ± 0.02 | -0.73 ± 0.02 |  |
| O=C1[SiH2][C@@H]2C=C[C@H]1S2 | 2.75 ± 0.02 | -1.23 ± 0.02 |  |
| OC1=[SiH]C2=CSC1C2 | 3.10 ± 0.02 | 1.60 ± 0.02 | [1,3] hydrogen shift |

C#C/C(O)=C/N.CCC(O)S

| product | barrier (eV) | reaction energy (eV) | kind |
|---|---|---|---|
| C=C=C(O)[C@@H](N)S[C@@H](O)CC | 1.10 ± 0.03 | -0.79 ± 0.03 | addition |
| C#CC(=O)CN.CCC=O.S | 1.78 ± 0.03 | 0.38 ± 0.03 | loss of hydrogen sulfide |
| C[C@@H](C=C=C(O)CN)[C@H](O)S | 3.29 ± 0.03 | -0.80 ± 0.03 | addition |

OB(O)CCC1CO1

| product | barrier (eV) | reaction energy (eV) | kind |
|---|---|---|---|
| CC(=O)CCB(O)O | 2.67 ± 0.09 | -1.29 ± 0.02 |  |
| O=CCCCB(O)O | 2.80 ± 0.09 | -0.89 ± 0.02 |  |
| OC/C=C/CB(O)O | 2.85 ± 0.03 | -0.38 ± 0.02 |  |
| OC/C=C\CB(O)O | 2.88 ± 0.03 | -0.45 ± 0.02 |  |

CN1N=C1S[Si](N)(Cl)Br

| product | barrier (eV) | reaction energy (eV) | kind |
|---|---|---|---|
| C/N=C1\[N-][NH2+][Si](Cl)(Br)S1 | 0.88 ± 0.03 | -0.01 ± 0.03 | [1,5] shift of a group |
| CN1C(=S)N1[Si](N)(Cl)Br | 1.08 ± 0.03 | -0.49 ± 0.03 | [1,3] shift of a group |
| CN1S/C1=N\[Si](N)(Cl)Br | 1.10 ± 0.09 | -1.30 ± 0.03 |  |
| C=NC(=N)S[Si](N)(Cl)Br | 2.93 ± 0.03 | -2.10 ± 0.03 |  |

C[BH2-]C=C=[NH2+]

| product | barrier (eV) | reaction energy (eV) | kind |
|---|---|---|---|
| CB/C=C/N | 0.25 ± 0.02 | -2.29 ± 0.02 | [1,3] hydrogen shift |
| BC(C)[C]N | 0.80 ± 0.02 | 0.21 ± 0.02 | [1,2] shift of a group |
| CBC#CN.[H][H] | 0.98 ± 0.02 | -0.20 ± 0.02 | loss of hydrogen |
| CBC=C=N.[H][H] | 1.06 ± 0.02 | -0.66 ± 0.02 | loss of hydrogen |

CC(N)/C(N)=C/C(C)(C)C

| product | barrier (eV) | reaction energy (eV) | kind |
|---|---|---|---|
| C=C/C(N)=C/C(C)(C)C.N | 3.24 ± 0.03 | 0.65 ± 0.03 | loss of ammonia |
| CC(N)C(=N)CC(C)(C)C | 3.36 ± 0.03 | -0.16 ± 0.03 |  |